Calculated reaction path (gas phase, electronic energies; machine-learned potential, ±0.6 kcal/mol)

CC[C@@]1(C)C[C@@H](S)[C@H]1C → CCC(C)(CC)CC=S

Reactant (Å):
C 1.90 -1.78 0.86
C 0.43 -1.43 0.66
C 0.20 0.06 0.42
C 0.61 0.89 1.63
C 0.80 0.64 -0.89
C -0.50 1.45 -1.07
S -1.02 1.61 -2.79
C -1.22 0.49 -0.08
C -2.06 -0.59 -0.73
H 2.04 -2.86 0.91
H 2.51 -1.41 0.04
H 2.29 -1.36 1.79
H 0.06 -1.99 -0.20
H -0.15 -1.75 1.52
H 0.40 1.95 1.47
H 0.05 0.57 2.51
H 1.67 0.79 1.85
H 1.73 1.19 -0.83
H 0.89 -0.14 -1.66
H -0.39 2.45 -0.65
H -2.05 2.44 -2.59
H -1.81 1.01 0.67
H -2.96 -0.15 -1.17
H -1.52 -1.09 -1.54
H -2.36 -1.33 0.00

Transition state (Å), 64.3 kcal/mol above it:
C 1.71 -1.87 0.83
C 0.28 -1.42 0.58
C 0.15 0.09 0.37
C 0.55 0.86 1.62
C 0.86 0.63 -0.88
C -0.17 1.68 -1.21
S -0.65 2.02 -2.92
C -1.25 0.55 -0.09
C -2.13 -0.42 -0.84
H 1.77 -2.96 0.88
H 2.37 -1.54 0.03
H 2.10 -1.48 1.77
H -0.10 -1.94 -0.31
H -0.36 -1.72 1.41
H 0.41 1.93 1.49
H -0.06 0.54 2.47
H 1.60 0.69 1.87
H 1.86 1.04 -0.73
H 0.90 -0.11 -1.68
H -0.14 2.57 -0.59
H -1.30 1.34 -1.47
H -1.79 1.18 0.60
H -3.01 0.08 -1.24
H -1.61 -0.88 -1.67
H -2.47 -1.20 -0.16

Product (Å), at -1.7 kcal/mol:
C 1.69 -1.65 1.08
C 0.26 -1.33 0.67
C -0.02 0.13 0.28
C 0.40 1.07 1.42
C 0.77 0.46 -1.01
C 0.49 1.82 -1.56
S -0.01 2.13 -3.07
C -1.53 0.32 0.04
C -2.14 -0.52 -1.07
H 1.78 -2.70 1.33
H 2.40 -1.44 0.28
H 1.99 -1.08 1.96
H -0.01 -1.97 -0.17
H -0.42 -1.59 1.49
H 0.04 2.08 1.24
H -0.03 0.72 2.36
H 1.48 1.11 1.54
H 1.84 0.42 -0.77
H 0.58 -0.28 -1.78
H 0.65 2.65 -0.88
H -1.71 1.38 -0.17
H -2.04 0.10 0.99
H -3.21 -0.30 -1.15
H -1.69 -0.30 -2.03
H -2.05 -1.59 -0.88

Bond lengths, start to saddle to product (Å; atoms in order): C6–C8 1.56, 1.92, 2.98; S7–H21 1.34, 1.73, 3.45; C8–H21 3.28, 1.58, 1.09


C=C(N)N(N)[C@@H]1C[C@@H]1O → C=C([NH-])[NH+](N)C1CC1O ([1,3] hydrogen shift)

Reactant (Å):
C 1.70 -0.36 1.81
C 0.96 -0.59 0.72
N 1.42 -1.32 -0.40
N -0.39 -0.19 0.54
N -1.09 0.17 1.73
C -0.56 0.87 -0.42
C -1.87 0.94 -1.15
C -0.63 0.62 -1.90
O -0.48 -0.66 -2.42
H 2.68 -0.80 1.90
H 1.36 0.26 2.62
H 0.84 -2.13 -0.55
H 2.38 -1.60 -0.27
H -1.11 -0.64 2.32
H -0.57 0.90 2.23
H -0.10 1.81 -0.12
H -2.35 1.89 -1.29
H -2.53 0.10 -0.96
H -0.20 1.40 -2.51
H 0.40 -0.95 -2.15

Transition state (Å), 44.6 kcal/mol above it:
C 1.96 0.15 1.41
C 1.15 -0.60 0.65
N 1.17 -1.70 -0.13
N -0.31 -0.31 0.50
N -1.10 -0.31 1.69
C -0.58 0.86 -0.31
C -1.83 0.90 -1.13
C -0.51 0.71 -1.81
O -0.28 -0.54 -2.36
H 3.00 -0.09 1.52
H 1.58 1.02 1.92
H -0.16 -1.42 -0.09
H 2.00 -2.27 -0.16
H -0.96 -1.23 2.11
H -0.66 0.35 2.33
H -0.20 1.78 0.13
H -2.35 1.84 -1.21
H -2.46 0.02 -1.08
H -0.09 1.54 -2.35
H 0.47 -0.95 -1.90

Product (Å), at +26.6 kcal/mol:
C 1.75 -0.24 1.76
C 1.17 -0.67 0.60
N 1.52 -1.31 -0.49
N -0.31 -0.33 0.45
N -1.11 -0.22 1.64
C -0.48 0.84 -0.41
C -1.77 0.97 -1.17
C -0.52 0.52 -1.88
O -0.44 -0.81 -2.22
H 2.80 -0.44 1.92
H 1.22 0.30 2.51
H -0.67 -1.13 -0.09
H 2.51 -1.51 -0.50
H -0.70 -0.88 2.30
H -0.91 0.70 2.02
H 0.06 1.70 -0.03
H -2.14 1.97 -1.33
H -2.51 0.20 -1.00
H -0.02 1.22 -2.54
H 0.41 -1.14 -1.81

Changing bonds at start, saddle and product (Å; atoms numbered as listed): N3–H12 1.01, 1.36, 2.24; N4–H12 2.54, 1.27, 1.03